Computed activation energies (gas phase, electronic energies; from a machine-learned potential)

reaction, barrier (kcal/mol)
NC(=S)NC=O>>N/C(S)=N\C=O,36.3 ± 0.4
NC(=S)NC=O>>N=C=S.N=CO,40.8 ± 0.4
NC(=S)NC=O>>N=C(N)SC=O,41.5 ± 0.4
NC(=S)NC=O>>NC(=S)/N=C/O,48.3 ± 0.5
NC(=S)NC=O>>N=C(S)NC=O,48.8 ± 0.4
NC(=S)NC=O>>[NH3+]C(=S)/N=C\[O-],58.5 ± 0.4
NC(=S)NC=O>>N=COC(N)=S,60.8 ± 0.4
NC(=S)NC=O>>NC(=S)N=C=O.[H][H],91.7 ± 0.5
C1=CC=CC(C2CO2)C=C1>>C1=C[C@H]2[C@@H](C=C1)[C@@H]2[C@H]1CO1,9.3 ± 0.4
C1=CC=CC(C2CO2)C=C1>>OCC=C1C=CC=CC=C1,60.8 ± 0.5
C1=CC=CC(C2CO2)C=C1>>CC(=O)C1C=CC=CC=C1,61.6 ± 2.1
C1=CC=CC(C2CO2)C=C1>>C1=CC[C@H]2[C@@H](C=C1)[C@@]21CO1,68.9 ± 0.4
CC1NC=C=NC1=N>>C/C=C(/[NH-])[N+]#CC=N,44.9 ± 0.6
CC1NC=C=NC1=N>>CC1=C(N)N=C=CN1,80.2 ± 0.6
C[Si](C)(C)NC(=S)NCF>>C[Si](C)(C)N/C(S)=N\CF,37.9 ± 0.7
C[Si](C)(C)NC(=S)NCF>>C[Si](C)(C)/N=C(/S)NCF,39.4 ± 0.7
C[Si](C)(C)NC(=S)NCF>>C[Si](C)(C)[NH2+]/C([S-])=N/CF,49.6 ± 0.7
C[Si](C)(C)NC(=S)NCF>>C[Si](C)(C)NC1=NCS1.F,49.6 ± 0.7
C[Si](C)(C)NC(=S)NCF>>C[Si](C)(C)N=C=S.NCF,50.7 ± 0.7
C[Si](C)(C)NC(=S)NCF>>C=NC(=S)N[Si](C)(C)C.F,52.2 ± 0.7